Computed reactant, transition state and product (gas phase, no zero-point energy; ±0.06 eV)

N#CCc1cncs1 → C1=NC1c1cncs1

Start (Å)
C -0.914 -1.005 0.027
C 0.033 -0.052 -0.201
S 1.535 -0.577 0.445
C 0.774 -2.033 0.961
N -0.492 -2.132 0.686
C -0.144 1.247 -0.928
C 0.217 2.414 -0.117
N 0.518 3.331 0.519
H -1.947 -0.922 -0.275
H 1.336 -2.791 1.482
H 0.458 1.272 -1.837
H -1.187 1.342 -1.227

Saddle point (Å), 3.34 eV above the start
C -0.960 -1.178 -0.093
C -0.178 -0.039 0.007
S 1.249 -0.423 0.907
C 0.680 -2.038 1.065
N -0.476 -2.293 0.513
C -0.496 1.269 -0.431
C 0.523 2.292 -0.551
N 1.341 3.121 -0.225
H -1.909 -1.214 -0.605
H 1.267 -2.778 1.586
H 0.559 1.935 -1.665
H -1.413 1.440 -0.976

Product (Å), 1.74 eV from the start
C -0.986 -1.096 0.204
C -0.147 -0.034 0.010
S 1.409 -0.426 0.633
C 0.810 -1.973 1.092
N -0.441 -2.196 0.818
C -0.457 1.252 -0.622
C 0.566 2.113 -1.176
N 0.214 2.526 -0.044
H -2.023 -1.113 -0.091
H 1.450 -2.685 1.586
H 1.279 2.351 -1.950
H -1.487 1.373 -0.930

Bond lengths, start to saddle to product (Å; atoms in order): C6–H11 1.09, 1.76, 2.45; C6–N8 2.62, 2.62, 1.55; C7–H11 2.08, 1.17, 1.08